Easiest reactions found, calculated (gas phase, electronic energies; reactants and products apart; closed-shell steps only)

From BrCC1CN1

| product | barrier (kcal/mol) | reaction energy (kcal/mol) |
|---|---|---|
| [CH2-]/[NH+]=C/CBr | 46.4 ± 0.4 | +18.6 ± 0.4 |
| NC/C=C\Br | 66.4 ± 0.4 | -7.8 ± 0.3 |
| Br.C=C1CN1 | 70.7 ± 0.4 | +29.7 ± 0.4 |
| C1=NC1.CBr | 109.2 ± 0.3 | +33.3 ± 0.3 |

* * *

From C/C=C1/CCSC1

| product | barrier (kcal/mol) | reaction energy (kcal/mol) |
|---|---|---|
| C=CC(=C)CCS | 66.8 ± 0.5 | +15.7 ± 0.5 |
| C=C(CC)CC=S | 69.2 ± 2.1 | +16.8 ± 0.5 |
| C/C=C1\CSC1C | 91.6 ± 2.1 | +13.7 ± 0.5 |

* * *

From COC1=NC1=O.FC(CS)N=S

| product | barrier (kcal/mol) | reaction energy (kcal/mol) |
|---|---|---|
| COC1C(=O)N1S/N=C(\F)CS | 21.6 ± 2.2 | -28.6 ± 2.2 |
| CO[C@@]1(SC[C@H](F)N=S)N=C1O | 36.0 ± 2.2 | -7.8 ± 2.2 |

* * *

From C[C@@H]1C[C@@H]2CCCC=C21

| product | barrier (kcal/mol) | reaction energy (kcal/mol) |
|---|---|---|
| C=C.C=CC1=CCC1C | 66.7 ± 0.4 | +44.3 ± 0.4 |
| C[C@]12C[C@@H]3CCC[C@H]1[C@@H]32 | 79.3 ± 2.0 | +8.6 ± 0.4 |
| C[C@@H]1CC[C@H]2CCC=C21 | 128.4 ± 0.5 | -14.8 ± 0.4 |

* * *

From COCO/C(F)=C(/F)Br

| product | barrier (kcal/mol) | reaction energy (kcal/mol) |
|---|---|---|
| COCC(F)(Br)C(=O)F | 42.9 ± 0.7 | -33.9 ± 0.6 |
| C=O.CC(F)(Br)C(=O)F | 65.3 ± 0.8 | -28.1 ± 0.7 |
| C=O.CO/C(F)=C(/F)Br | 87.2 ± 0.6 | +17.1 ± 0.6 |

* * *

From CSC(C)C1=C=NNC1

| product | barrier (kcal/mol) | reaction energy (kcal/mol) |
|---|---|---|
| CS[C@@H](C)[C@H](C#N)C=N | 17.6 ± 0.6 | -77.2 ± 0.6 |
| C/C=C1\C=NNC1.C=S | 18.2 ± 2.1 | -31.7 ± 0.6 |
| CS[C@@H](C)[C@@]1(C#N)CN1 | 21.3 ± 2.1 | -63.8 ± 0.6 |

* * *

From C=C1NC1(C)Br.[SiH3]C12C=C1C2

| product | barrier (kcal/mol) | reaction energy (kcal/mol) |
|---|---|---|
| C[C@@]1(Br)N[C@@]12C[C@]21C=C([SiH3])C1 | 18.2 ± 2.1 | -68.9 ± 0.8 |

* * *

From C#CC1(N)CO1.C=NCC#CS

| product | barrier (kcal/mol) | reaction energy (kcal/mol) |
|---|---|---|
| C=NCC(=C=S)C(=C)C1(N)CO1 | 22.4 ± 0.8 | -59.1 ± 0.8 |

* * *

From C=C(CN)CCOC

| product | barrier (kcal/mol) | reaction energy (kcal/mol) |
|---|---|---|
| CO[C@@H]1C[C@]1(C)CN | 76.3 ± 2.1 | +4.1 ± 0.6 |
| COCCC1(C)CN1 | 78.5 ± 0.6 | +7.2 ± 0.6 |
| C=C1CCNC1.CO | 80.4 ± 0.6 | +6.1 ± 0.6 |
| C=C(CCO)CNC | 86.5 ± 0.6 | -7.9 ± 0.6 |
| CC1(CN)CCOC1 | 97.3 ± 0.6 | -19.9 ± 0.6 |

* * *

From CN1OC(=O)CC1=O

| product | barrier (kcal/mol) | reaction energy (kcal/mol) |
|---|---|---|
| C=NC(=O)CC(=O)O | 62.2 ± 0.6 | -22.5 ± 0.6 |
| C[NH+]1OC(=O)C=C1[O-] | 65.4 ± 0.6 | +17.1 ± 0.6 |
| CN(O)C(=O)C=C=O | 68.4 ± 0.6 | +23.6 ± 0.6 |
| Cn1oc(=O)cc1O | 70.0 ± 0.6 | +10.0 ± 0.6 |
| Cn1oc(O)cc1=O | 75.0 ± 0.6 | +11.7 ± 0.6 |
| C=NOC(=O)CC=O | 81.8 ± 0.6 | +24.0 ± 0.6 |

* * *

From CC1CN1C#N.F/C=C\Br

| product | barrier (kcal/mol) | reaction energy (kcal/mol) |
|---|---|---|
| C[C@@H]1C[C@H](Br)[C@H](F)N=C=N1 | 50.1 ± 0.7 | -35.7 ± 0.7 |
| C[C@@H]1CN=C=N[C@H](F)[C@@H]1Br | 50.5 ± 0.8 | -34.1 ± 0.7 |
| C[C@@H]1C[C@@H](Br)[C@@H](F)N=C=N1 | 52.7 ± 0.7 | -36.1 ± 0.7 |
| N#CN1C[C@@H]1C[C@H](F)CBr | 91.1 ± 0.8 | -28.4 ± 0.7 |

* * *

From C=COC(C)(N=C)SC

| product | barrier (kcal/mol) | reaction energy (kcal/mol) |
|---|---|---|
| CS/C(C)=N/CCC=O | 28.7 ± 0.7 | -22.8 ± 0.7 |
| C=CO/C(C)=N\C.C=S | 42.4 ± 0.7 | +19.4 ± 0.7 |